Computed barriers and reaction energies (electronic energies, gas phase; products apart; closed-shell steps only; machine-learned potential)

reactant: C#C/N=[C:1](/C[NH2:3])[Br:2]
product: C#C/N=[C:1]1/C[NH:3]1.[BrH:2]
bonds: broken C1–Br2, N3–H4; formed C1–N3, Br2–H4
barrier: 50.8 ± 0.6 kcal/mol
reaction energy: 42.6 ± 0.5 kcal/mol

reactant: C#C/[N:1]=C(\Br)[CH2:2]N
product: C#C[NH:1]/C(Br)=[CH:2]/N
bonds: broken C2–H3; formed N1–H3
barrier: 70.1 ± 0.5 kcal/mol
reaction energy: 6.1 ± 0.5 kcal/mol

* * *

reactant: Fc1ccc([C@@H:2]2[C@H:1]3CCC[C@H:3]32)cc1
product: Fc1ccc([CH2:2][C:3]2=[CH:1]CCC2)cc1
bonds: broken C1–C2, C3–H4; formed C2–H4
barrier: 66.2 ± 2.2 kcal/mol
reaction energy: -7.4 ± 0.9 kcal/mol

reactant: Fc1ccc([C@@H:1]2[C@H]3CC[CH2:3][C@H:2]32)[cH:4]c1
product: FC1=C[CH2:4]/C(=[CH:1]\C2CC[CH:3]=[CH:2]2)C=C1
bonds: broken C1–C2, C3–H5; formed C4–H5
barrier: 124.1 ± 0.9 kcal/mol
reaction energy: 24.5 ± 0.9 kcal/mol

* * *

reactant: CC1(C)CC[CH:1]([NH2:2])[NH:3]C1
product: CC(C)(CC[CH:1]=[NH:2])C[NH2:3]
bonds: broken C1–N3, N2–H4; formed N3–H4
barrier: 58.0 ± 0.6 kcal/mol
reaction energy: 16.4 ± 0.6 kcal/mol

reactant: CC1(C)CC[CH:1]([NH2:2])[NH:3]C1
product: CC1(C)CC[CH:1]=[N:3]C1.[NH3:2]
bonds: broken C1–N2, N3–H4; formed N2–H4
barrier: 62.8 ± 0.6 kcal/mol
reaction energy: 12.6 ± 0.6 kcal/mol

reactant: CC1(C)CN[CH:2]([NH2:3])[CH2:1]C1
product: CC(C)(CN[CH:2]=[NH:3])C[CH3:1]
bonds: broken C1–C2, N3–H4; formed C1–H4
barrier: 93.8 ± 0.6 kcal/mol
reaction energy: 7.4 ± 0.6 kcal/mol

reactant: CC1(C)CC[CH:1]([NH2:2])[NH:3][CH2:4]1
product: CC(C)(CC[CH-:1][NH3+:2])[CH:4]=[NH:3]
bonds: broken C1–N3, C4–H5; formed N2–H5
barrier: 97.8 ± 0.6 kcal/mol
reaction energy: 76.5 ± 0.6 kcal/mol

reactant: C[C:1]1(C)CCC(N)[NH:2][CH2:3]1
product: C[CH:1](C)CCC(N)[N:2]=[CH2:3]
bonds: broken C1–C3, N2–H4; formed C1–H4
barrier: 109.0 ± 0.6 kcal/mol
reaction energy: 19.0 ± 0.6 kcal/mol

reactant: C[C:1]1(C)[CH2:2]CC(N)N[CH2:3]1
product: C[CH:1](C)[C@H:3]1N[C@H](N)C[CH2:2]1
bonds: broken C1–C2, C3–H4; formed C1–H4, C2–C3
barrier: 127.5 ± 2.1 kcal/mol
reaction energy: 6.0 ± 0.6 kcal/mol

* * *

reactant: CCC[C:1](C)([CH3:2])[CH2:3][Br:4]
product: CCC[C:1](C)([CH2:3][CH3:2])[Br:4]
bonds: broken C1–C2, C3–Br4; formed C1–Br4, C2–C3
barrier: 61.1 ± 0.6 kcal/mol
reaction energy: -1.4 ± 0.6 kcal/mol

reactant: CC[CH2:1][C:2](C)(C)[CH2:3][Br:4]
product: CC[CH2:1][CH2:3][C:2](C)(C)[Br:4]
bonds: broken C1–C2, C3–Br4; formed C1–C3, C2–Br4
barrier: 63.2 ± 0.6 kcal/mol
reaction energy: -2.0 ± 0.6 kcal/mol

reactant: CC[CH2:1][C:2](C)(C)[CH2:3]Br
product: Br[CH3:3].CC[CH:1]=[C:2](C)C
bonds: broken C1–H4, C2–C3; formed C3–H4
barrier: 106.6 ± 0.6 kcal/mol
reaction energy: 24.1 ± 0.6 kcal/mol

* * *

reactant: NC(C(Br)=[C:2]=O)=[CH2:1]
product: NC1=C(Br)[C:2](=O)[CH2:1]1
bonds: formed C1–C2
barrier: 13.6 ± 0.5 kcal/mol
reaction energy: -13.4 ± 0.5 kcal/mol

reactant: C=[C:1](C(Br)=[C:3]=O)[NH2:2]
product: C=[C:1]=C(Br)[C:3](=O)[NH2:2]
bonds: broken C1–N2; formed N2–C3
barrier: 37.3 ± 0.5 kcal/mol
reaction energy: -7.5 ± 0.5 kcal/mol

reactant: O=C=C(Br)C(=[CH2:1])[NH2:2]
product: O=C=C(Br)C([CH3:1])=[NH:2]
bonds: broken N2–H3; formed C1–H3
barrier: 58.1 ± 0.5 kcal/mol
reaction energy: -6.9 ± 0.5 kcal/mol

reactant: O=[C:3]=C(Br)C(=[CH2:1])[NH2:2]
product: O=[C:3]1C(Br)=C([CH3:1])[NH:2]1
bonds: broken N2–H4; formed C1–H4, N2–C3
barrier: 64.5 ± 0.6 kcal/mol
reaction energy: -3.1 ± 0.5 kcal/mol

reactant: C=C([NH2:1])[C:2](Br)=[C:3]=O
product: C=C1[NH:1][C:3](=O)[CH:2]1Br
bonds: broken N1–H4; formed N1–C3, C2–H4
barrier: 71.0 ± 0.5 kcal/mol
reaction energy: -13.7 ± 0.5 kcal/mol

reactant: C=[C:1]([NH2:2])[C:3](Br)=C=[O:4]
product: Br[C:3]#C[OH:4].C=[C:1]=[NH:2]
bonds: broken C1–C3, N2–H5; formed O4–H5
barrier: 73.3 ± 0.5 kcal/mol
reaction energy: 65.5 ± 0.5 kcal/mol

* * *

reactant: C[BH:1][C:2]1(C)OC[CH2:3]1
product: C[BH-:1]1[C:2](C)=[O+]C[CH2:3]1
bonds: broken C2–C3; formed B1–C3
barrier: 13.9 ± 0.5 kcal/mol
reaction energy: -11.9 ± 0.5 kcal/mol

reactant: C[BH:1][C:2]1([CH3:3])CCO1
product: C[BH2-:1][CH2:3][C:2]1=[O+]CC1
bonds: broken B1–C2, C3–H4; formed B1–C3, B1–H4
barrier: 33.0 ± 0.5 kcal/mol
reaction energy: 20.1 ± 0.5 kcal/mol

reactant: C[BH:1][C:2]1(C)OC[CH2:3]1
product: C[BH2-:1][CH:3]1C[O+]=[C:2]1C
bonds: broken B1–C2, C3–H4; formed B1–C3, B1–H4
barrier: 34.7 ± 0.5 kcal/mol
reaction energy: 22.6 ± 0.5 kcal/mol